Easiest reactions found, calculated (gas phase, electronic energies; reactants and products apart)

BCOP.CSc1ncco1
1. CSC1=NCC2POC[BH2-][O+]12; reaction energy -89 ± 3 kJ/mol   barrier 145 ± 3 kJ/mol

---

C/C(O)=C(\O)P.NCC1=CC1
1. C[C@](O)(C(=O)P)[C@H]1C[C@@H]1CN; reaction energy -242 ± 3 kJ/mol   barrier 76 ± 3 kJ/mol  (addition)
2. CC(O)(C(=O)P)C1(CN)CC1; reaction energy -236 ± 3 kJ/mol   barrier 83 ± 3 kJ/mol  (addition)
3. CC(=O)C(O)(P)C1(CN)CC1; reaction energy -251 ± 3 kJ/mol   barrier 87 ± 3 kJ/mol  (addition)
4. C/C(O)=C(/P)OC1(CN)CC1; reaction energy -165 ± 3 kJ/mol   barrier 180 ± 3 kJ/mol  (addition)
5. C/C(O)=C(/P)O[C@H]1C[C@@H]1CN; reaction energy -155 ± 3 kJ/mol   barrier 234 ± 3 kJ/mol  (addition)

---

BN1SC(C(C)=O)=C1C
1. BN=C(C)C(=S)C(C)=O; reaction energy 1 ± 3 kJ/mol   barrier 134 ± 9 kJ/mol  (ring opening)
2. BN1S/C(=C(\C)O)C1=C; reaction energy 67 ± 3 kJ/mol   barrier 157 ± 3 kJ/mol  ([1,5] hydrogen shift)
3. BN1SC(C(=C)O)=C1C; reaction energy 57 ± 3 kJ/mol   barrier 280 ± 3 kJ/mol  ([1,3] hydrogen shift)
4. Bn1sc(=O)c(C)c1C; reaction energy -123 ± 3 kJ/mol   barrier 336 ± 3 kJ/mol

---

CCN(C#N)C(C)=C=O
1. C/C(C=O)=N/C#N.C=C; reaction energy 51 ± 3 kJ/mol   barrier 226 ± 3 kJ/mol  (loss of ethylene)
2. C=C.CC(=C=O)N=C=N; reaction energy 101 ± 3 kJ/mol   barrier 228 ± 3 kJ/mol  (loss of ethylene)
3. CCC1=NC(=O)C(C)=N1; reaction energy -139 ± 3 kJ/mol   barrier 292 ± 9 kJ/mol